Easiest reactions found, calculated (gas phase, electronic energies; relative to separate molecules; products apart, ions in contact; closed-shell steps only; from a machine-learned potential)

reactant: CC1OOC1=O.Oc1nnc(O)[nH]1
product: CC(OO)C(=O)Oc1nnc(O)[nH]1
barrier: 33.1 ± 0.9 kcal/mol
reaction energy: -10.9 ± 0.9 kcal/mol

reactant: CC1OOC1=O.Oc1nnc(O)[nH]1
product: C[C@H]1OO[C@]1(O)n1c(O)nnc1O
barrier: 47.3 ± 0.9 kcal/mol
reaction energy: 4.7 ± 0.9 kcal/mol

* * *

reactant: C=CCSP.O[C@H]1C[C@@H]1CS
product: C[C@H](CSP)O[C@H]1C[C@@H]1CS
barrier: 52.5 ± 0.8 kcal/mol
reaction energy: -19.1 ± 0.8 kcal/mol

reactant: C=CCSP.O[C@H]1C[C@@H]1CS
product: C[C@@H](CSP)O[C@H]1C[C@@H]1CS
barrier: 53.5 ± 0.8 kcal/mol
reaction energy: -18.2 ± 0.8 kcal/mol

reactant: C=CCSP.O[C@H]1C[C@@H]1CS
product: O[C@H]1C[C@@H]1CSCCCSP
barrier: 54.3 ± 2.1 kcal/mol
reaction energy: -22.6 ± 0.8 kcal/mol

reactant: C=CCSP.O[C@H]1C[C@@H]1CS
product: PSCCCO[C@H]1C[C@@H]1CS
barrier: 60.5 ± 0.8 kcal/mol
reaction energy: -15.2 ± 0.8 kcal/mol

* * *

reactant: C1[SH+][BH-]2CC12.C=CC(F)CBr
product: FC(CBr)CC[S+]1CC2C[BH-]21
barrier: 53.3 ± 0.8 kcal/mol
reaction energy: -29.4 ± 0.8 kcal/mol

* * *

reactant: C#CC1=C(C#C)OC1
product: C#CC(=C)C(=O)C#C
barrier: 28.7 ± 0.3 kcal/mol
reaction energy: -21.1 ± 0.3 kcal/mol

reactant: C#CC1=C(C#C)OC1
product: C1=CC=C=C2OCC=12
barrier: 36.0 ± 0.3 kcal/mol
reaction energy: 15.6 ± 2.0 kcal/mol

* * *

reactant: CCSCC=N
product: C=CN.CC=S
barrier: 40.2 ± 0.4 kcal/mol
reaction energy: 23.7 ± 0.4 kcal/mol

reactant: CCSCC=N
product: CCS/C=C/N
barrier: 64.6 ± 0.4 kcal/mol
reaction energy: 1.2 ± 0.4 kcal/mol

reactant: CCSCC=N
product: C=C.N=CCS
barrier: 78.7 ± 0.4 kcal/mol
reaction energy: 26.4 ± 0.4 kcal/mol

reactant: CCSCC=N
product: NC1CCSC1
barrier: 89.3 ± 0.4 kcal/mol
reaction energy: -13.3 ± 0.4 kcal/mol

* * *

reactant: CC1N=C(Br)SS1
product: C/C(S)=N/C(=S)Br
barrier: 66.1 ± 0.5 kcal/mol
reaction energy: 9.9 ± 0.5 kcal/mol

reactant: CC1N=C(Br)SS1
product: CC(=S)NC(=S)Br
barrier: 77.2 ± 0.6 kcal/mol
reaction energy: 3.5 ± 0.5 kcal/mol

* * *

reactant: CB/C(F)=C/C.C[C@H]1C[C@]1(F)S
product: C/C=C(\F)B(C)CC(C)C(F)=S.[H][H]
barrier: 36.4 ± 0.8 kcal/mol
reaction energy: -13.3 ± 0.8 kcal/mol

reactant: CB/C(F)=C/C.C[C@H]1C[C@]1(F)S
product: C/C=C(\F)[B-]1(C)CC(C)C(F)[SH+]1
barrier: 37.9 ± 0.8 kcal/mol
reaction energy: -43.3 ± 0.8 kcal/mol

* * *

reactant: CPC(N)=C=C=C(C)C
product: C=P.CC(C)=CC#CN
barrier: 41.1 ± 0.7 kcal/mol
reaction energy: 26.4 ± 0.6 kcal/mol

reactant: CPC(N)=C=C=C(C)C
product: CPC(=N)C=C=C(C)C
barrier: 51.3 ± 0.6 kcal/mol
reaction energy: -10.0 ± 0.6 kcal/mol

reactant: CPC(N)=C=C=C(C)C
product: CC(C)=CC1=P(C)=C1N
barrier: 53.8 ± 2.1 kcal/mol
reaction energy: -12.9 ± 0.7 kcal/mol

reactant: CPC(N)=C=C=C(C)C
product: C/P=C(/[NH3+])[C-]=C=C(C)C
barrier: 54.4 ± 0.7 kcal/mol
reaction energy: 39.4 ± 0.7 kcal/mol

reactant: CPC(N)=C=C=C(C)C
product: CC(C)C#CC1(N)CP1
barrier: 65.7 ± 0.6 kcal/mol
reaction energy: 0.3 ± 0.7 kcal/mol

reactant: CPC(N)=C=C=C(C)C
product: CPC(=C=N)C=C(C)C
barrier: 66.8 ± 0.7 kcal/mol
reaction energy: -15.5 ± 0.6 kcal/mol

* * *

reactant: C[C@H]1C[C@@](O)(C#CBr)N1
product: CC(N)CC(=O)C#CBr
barrier: 37.6 ± 0.6 kcal/mol
reaction energy: -14.1 ± 0.6 kcal/mol

reactant: C[C@H]1C[C@@](O)(C#CBr)N1
product: C=C(O)C#CBr.CC=N
barrier: 68.2 ± 2.1 kcal/mol
reaction energy: 13.5 ± 0.6 kcal/mol

* * *

reactant: CC1(/C(O)=C/N)OCCO1
product: C/C(OCCO)=C(/O)C=N
barrier: 65.2 ± 0.7 kcal/mol
reaction energy: 9.2 ± 0.7 kcal/mol

reactant: CC1(/C(O)=C/N)OCCO1
product: C=C(OCCO)/C(O)=C/N
barrier: 70.6 ± 0.7 kcal/mol
reaction energy: 15.2 ± 0.7 kcal/mol

reactant: CC1(/C(O)=C/N)OCCO1
product: CC1(C(=O)CN)OCCO1
barrier: 72.7 ± 0.7 kcal/mol
reaction energy: -3.2 ± 0.7 kcal/mol

reactant: CC1(/C(O)=C/N)OCCO1
product: CC(=O)/C(O)=C/N.CC=O
barrier: 75.0 ± 0.7 kcal/mol
reaction energy: -3.1 ± 0.7 kcal/mol

reactant: CC1(/C(O)=C/N)OCCO1
product: CC1(C(=O)C=N)OCCO1.[H][H]
barrier: 77.0 ± 0.7 kcal/mol
reaction energy: 30.3 ± 0.7 kcal/mol

* * *

reactant: C=C(CS)CNC
product: CNCC1(C)CS1
barrier: 53.4 ± 0.5 kcal/mol
reaction energy: -7.0 ± 0.5 kcal/mol

reactant: C=C(CS)CNC
product: CNCC1CSC1
barrier: 59.3 ± 2.1 kcal/mol
reaction energy: -1.1 ± 0.5 kcal/mol

reactant: C=C(CS)CNC
product: CN1CC1(C)CS
barrier: 72.5 ± 0.5 kcal/mol
reaction energy: 7.7 ± 0.5 kcal/mol

* * *

reactant: C=NCSCN.COC(N)=C=O
product: C=N/C=[S+]\CN.CO/C(N)=C/[O-]
barrier: 35.3 ± 2.2 kcal/mol
reaction energy: 9.2 ± 2.2 kcal/mol